Isomers, calculated energies in kcal/mol (gas phase, no zero-point energy; best shapes found; machine-learned potential)

CC(C)C1(C=N)CCOC1 < CC(C)C1=CNCCOC1 < CC(C)[C@]12CNC[C@H]1OC2 < C=C(CNCC=O)C(C)C < C=C(/C=N\CCO)C(C)C < CC(C)[C@H]1[C@@H]2NCCO[C@@H]21 < C=N/C=C(\COC)C(C)C
0.0, 5.6 ± 0.7, 6.4 ± 0.7, 9.0 ± 0.7, 11.2 ± 0.7, 17.5 ± 0.7, 21.2 ± 0.7

CN/C(C)=C\C(C)=O < CO/C(C)=C\C(C)=N < C=C(N)/C=C(/C)OC < COC(C)=C=C(C)N
0.0, 24.0 ± 0.6, 26.9 ± 0.6, 39.0 ± 0.6

C/C(=C/CC#N)C(=O)O < CC(/C=C/C#N)=C(O)O < N#CCC1CC1=C(O)O < C/C(=C/C1C=N1)C(=O)O
0.0, 17.9 ± 0.6, 41.1 ± 0.6, 41.4 ± 0.6

C#C/C=C\C=C\B(O)O < OB(O)C1C=C=CC=C1 < OB(O)[C@@H]1[C@H]2C=C=C[C@H]21
0.0, 16.4 ± 0.6, 47.0 ± 2.1

C=C=C[C@H]1CC[C@H](F)O1 < C=C=CC(=O)CCCF < C=C=C/C=C/CC(O)F < C#C/C=C\CCC(O)F < C=C=C[C@H]1C[C@H](F)CO1 ≈ C#C/C=C/CCC(O)F < C#C/C=C/OC(F)CC < C#C/C=C\OC(F)CC
0.0, 0.9 ± 0.6, 7.9 ± 0.6, 8.8 ± 0.6, 9.4 ± 0.6, 9.4 ± 0.6, 15.9 ± 0.6, 16.2 ± 0.6

BCC(F)N(C)C < BC(F)CN(C)C < [BH3-]C(F)C=[N+](C)C
0.0, 12.6 ± 0.5, 23.6 ± 0.5